[1,3] hydrogen shift, calculated reaction energy and barrier (gas phase, electronic energies; closed-shell steps only)

reaction energy, barrier in kJ/mol
CNC(=S)C(C)=S | C/N=C(/S)C(C)=S | 79 ± 2 | 182 ± 2
NC(O)=C=CC(N)CBr | N=C(O)/C=C/C(N)CBr | -108 ± 3 | 185 ± 3
N/C(=N/[C@H](Br)CF)[C@@H](N)O | N=C(N[C@H](Br)CF)[C@@H](N)O | -13 ± 3 | 191 ± 3
COC(CBr)C(N)=S | CO/C(CBr)=C(\N)S | 69 ± 2 | 239 ± 2
OC1=NNO1 | O=C1NNO1 | -73 ± 1 | 239 ± 2
O=[N+]([O-])/C=C\Br | [O-][N+](O)=C=CBr | 141 ± 2 | 247 ± 2
C=C(N)/C(=C\N)COC | COC/C(=C/N)C(C)=N | -34 ± 3 | 258 ± 3
CC[C@H](CO)[C@H](N)N=O | CCC(CO)/C(N)=N\O | -83 ± 3 | 265 ± 3
C=C(N)[C@H](N)[C@@H](C)C(N)=C=O | CC(=N)[C@H](N)[C@@H](C)C(N)=C=O | -12 ± 3 | 269 ± 3
CCC(C)/C(C)=C\P | CC[C@H](C)[C@H](C)C=P | 10 ± 2 | 269 ± 2
CCC(N)=C=CCN | CCC(N)=C=[C-]C[NH3+] | 264 ± 2 | 274 ± 2
C[SiH2]/C(Cl)=N/OCF | C/[SiH]=C(\Cl)NOCF | 152 ± 2 | 280 ± 2
C/N=C(\S)CC(C)O | CN/C(S)=C\C(C)O | 52 ± 2 | 287 ± 2
COC(CBr)C(N)=S | CO/C(CBr)=C(/N)S | 71 ± 2 | 289 ± 2
CC(=O)C/C=C\Br | C=C(O)C/C=C\Br | 49 ± 2 | 290 ± 2
C=CN1C(=O)CC=C=C1F | C=CN1C(F)=C=CC=C1O | 33 ± 3 | 292 ± 3
CCC(=N)CC[SiH3] | CC/C(N)=C/C[SiH3] | 5 ± 2 | 292 ± 2
ClC/C=C/Br | Cl/C=C/CBr | -6 ± 1 | 307 ± 2
CN=C=C1CC(C=O)C1 | CN=C=C1CC(=CO)C1 | 39 ± 3 | 307 ± 3
CC(=O)C[NH2+]C(C)=O | C=C(O)C[NH2+]C(C)=O | 48 ± 2 | 314 ± 3
CC(=O)[NH+]1CC1O | C=C(O)[NH+]1CC1O | 56 ± 2 | 315 ± 2
CC(=O)O/C=C\Br | C=C(O)O/C=C\Br | 110 ± 2 | 318 ± 2
C=C(C)/C(F)=C(/C)N | C=C(C)[C-](F)C(=C)[NH3+] | 248 ± 3 | 326 ± 2
C=CC/C=C(/C)C(C)N | C/C=C/C=C(/C)C(C)N | -28 ± 3 | 329 ± 3
N#CN1CC(=O)[C@H]2C[C@H]21 | N#CN1C=C(O)[C@H]2C[C@H]21 | 54 ± 3 | 339 ± 3